[4+2] cycloaddition: 10 computed examples (gas phase, electronic energies; relative to separate molecules; ±0.8 kcal/mol)

reaction energy in kcal/mol
C=C=c1ocnc1=C.N=CC(=N)C=S>>C=C1NC(C(=N)C=S)Cc2ncoc21  -67
C1=COCN1.CN(C)c1nnc(F)o1>>CN(C)[C@]12N=N[C@](F)(O1)[C@H]1OCN[C@H]12  -15
C=C(F)C=O.CC=C=C=CO>>C[C@H]1C#C[C@@H](O)C[C@@]1(F)C=O  -11
C#CC1=CCC1.OC1=CNC1>>O[C@]12C=C=C3CC[C@@H]3[C@H]1NC2  -29
C=C1SC12CO2.O=Cc1cnc[nH]1>>O=C[C@]12C=N[C@H](C[C@]13S[C@@]31CO1)N2  -7
C#CC1=CCC1.OC1=CNC1>>O[C@]12CN[C@H]1C=C=C1CC[C@H]12  -27
C/N=N/C(=N)O.C=C=CC(C)S>>C=C1NC(O)=NN(C)[C@H]1[C@H](C)S  -48
CC#CC1=NC1.NC1(F)OC1=O>>CC1=C=C2CN2[C@]2(O1)O[C@]2(N)F  11
C=C([SiH3])SN.O=C(S)C#CBr>>NSC1([SiH3])COC(S)=C=C1Br  -6
C=C(C)C=O.CCO/C=N/C>>CCOC1CC(C)=CON1C  20